Isomers, calculated energies in eV (gas phase, electronic energies; best shapes found; from a machine-learned potential, ±0.02 eV)

C/C([O-])=C/C(=O)C[N+](=O)[O-] < CC(=O)C([O-])C(=O)CN=O < C=C([O-])C(C(C)=O)[N+](=O)[O-]
0.00, 0.86, 0.87

---

CC(=O)[Si](C)(C)F < CC[SiH](F)C(C)=O < CC(=O)[SiH](C)CF < C=C(O)[SiH](C)CF < C/C(O)=[Si](\C)CF
0.00, 0.67, 2.79, 3.03, 4.08

---

C=C(Cl)/C=C/COC(F)(F)F < FC(F)(F)O/C=C1\CCC1Cl < C#CCC(Cl)COC(F)(F)F < C#CC(Cl)CCOC(F)(F)F < FC(F)(F)OCCC1C=C1Cl
0.00, 0.34, 0.67, 0.74, 1.59

---

NC1CCC/C1=C\Cl < ClC[C@]12CCC[C@H]1N2 < N=CCCC/C=C/Cl < C=CC(N)C(=C)CCl
0.00, 0.34, 0.68, 0.79

---

Cc1ccc(C(Cl)CCBr)cc1 < C[C@@H]1C=C[C@@]2(C=C1)[C@H](Cl)[C@H]2CBr < CC1=C=CC(C(Cl)CCBr)=CC1
0.00, 1.89, 3.19

---

C=C1C(=N)OCC1C < C=C(C#N)C(C)CO < C=C(C=N)C(C)C=O < CC(=C=N)C(C)C=O < C=CC(C)COC#N < CC1COCC1=C=N
0.00, 0.19, 0.53, 0.86, 0.97, 1.06

---

CC(CCl)C(=O)O < CCC(Cl)C(=O)O < CCC(Cl)=C(O)O < OC1(O)CCC1Cl
0.00, 0.11, 1.04, 1.12

---

C[C@H](N)[C@@](C)(N)C(C)(C)C < C[C@H](N)[C@@H](CN)C(C)(C)C < C[C-](N)C(C)[NH2+]C(C)(C)C
0.00, 0.07, 2.75

---

CCB1CCCS1 < C=CCB(S)CC < CC[BH-]1CCC=[S+]1 < C/C=B\SCCC
0.00, 0.80, 1.74, 2.04

---

C/C=C\CC(C)SC=O < CC/C=C/C(C)SC=O < C/C=C\[C@H](C=O)[C@H](C)S < C/C=C\[C@H]1[C@H](C)S[C@H]1O
0.00, 0.09, 0.30, 0.46